Calculated relative energies of isomers, kJ/mol (electronic energies, gas phase; best shapes found; machine-learned potential, ±2 kJ/mol)

isomer,energy
CC(C)(C#N)CC#N,0
[C-]#[N+]C(C)(C#N)CC,112
CC(C)(C#N)C=C=N,113
CC1(CC#N)CC1=N,161
CC1(C#N)C[C]NC1,166

isomer,energy
CCC(N)(CN)CN,0
CC(CN)(CN)CN,3
CCC([NH3+])([CH-]N)CN,263

isomer,energy
C/N=C(\C)N(N)B(C)C,0
C[BH-]1CN(C)C(C)=[N+]1N,26
C[BH-]1C=[N+](C)C(C)N1N,131

isomer,energy
CC1=C(O)NCC1,0
C/C(O)=C1\CCN1,95
CC(O)C1=[NH+][CH-]C1,263